Calculated reactions, lowest barriers found (gas phase, no zero-point energy; reactants and products apart)

Start: C=CCC(C)Cl.C=[N+](C)[O-]
* C[C@@H](Cl)C[C@@H]1CCN(C)O1, barrier 12.6 ± 0.7 kcal/mol   energy change -33.2 ± 0.7 kcal/mol  ([3+2] cycloaddition)
* C[C@@H](Cl)C[C@@H]1CON(C)C1, barrier 15.8 ± 0.7 kcal/mol   energy change -31.2 ± 0.7 kcal/mol  ([3+2] cycloaddition)
* C=C(CC(C)Cl)CN(C)O, barrier 39.1 ± 0.7 kcal/mol   energy change -24.2 ± 0.7 kcal/mol  (addition)
* C=C[C@@H](CN(C)O)[C@H](C)Cl, barrier 43.8 ± 0.7 kcal/mol   energy change -19.3 ± 0.7 kcal/mol  (addition)
* C=CCC(Cl)CCN(C)O, barrier 48.2 ± 0.7 kcal/mol   energy change -19.3 ± 0.7 kcal/mol  (addition)
* C=NC.C[C@@H](Cl)C[C@@H]1CO1, barrier 50.0 ± 2.1 kcal/mol   energy change -18.8 ± 0.7 kcal/mol

---

Start: C=[N+](C)[O-].FCCCCl
* CN(O)CC(Cl)CCF, barrier 45.0 ± 0.6 kcal/mol   energy change -22.5 ± 0.6 kcal/mol  (addition)
* CN(O)CC(CF)CCl, barrier 46.1 ± 0.7 kcal/mol   energy change -19.5 ± 0.6 kcal/mol  (addition)